Calculated start, saddle point and product (gas phase, electronic energies; machine-learned potential, ±0.03 eV)

C=C1C[C@H](C)N(Cl)[C@@H]1O → C=C(C=O)CC(C)NCl

Start (Å)
C 2.27 1.18 0.63
C 1.11 0.66 0.26
C -0.15 0.51 1.07
C -1.16 -0.07 0.08
C -2.24 -0.93 0.69
N -0.26 -0.86 -0.79
Cl -1.05 -1.32 -2.27
C 0.85 0.05 -1.10
O 1.97 -0.61 -1.60
H 3.12 1.18 -0.04
H 2.41 1.60 1.62
H -0.50 1.45 1.50
H 0.01 -0.20 1.89
H -1.61 0.75 -0.50
H -2.91 -1.33 -0.07
H -2.84 -0.33 1.38
H -1.79 -1.75 1.24
H 0.51 0.82 -1.81
H 1.77 -0.90 -2.49

Saddle point (Å), 1.77 eV above the start
C 1.60 2.17 0.06
C 1.05 0.96 0.03
C 0.14 0.32 1.04
C -1.00 -0.23 0.18
C -1.80 -1.36 0.78
N -0.31 -0.67 -1.08
Cl -1.35 -0.57 -2.47
C 1.15 -0.01 -1.12
O 1.78 -1.16 -0.85
H 2.20 2.53 -0.76
H 1.49 2.81 0.92
H -0.23 1.02 1.79
H 0.66 -0.50 1.54
H -1.64 0.60 -0.11
H -2.56 -1.72 0.09
H -2.30 -1.01 1.68
H -1.14 -2.18 1.05
H 1.31 0.45 -2.10
H 0.46 -1.57 -0.97

Product (Å), +0.20 eV from the start
C 1.27 2.22 -0.11
C 1.22 0.88 -0.07
C 0.27 0.10 0.78
C -1.05 -0.24 0.08
C -1.90 -1.14 0.96
N -0.70 -0.81 -1.23
Cl -2.12 -1.21 -2.15
C 2.18 0.14 -0.91
O 2.28 -1.07 -0.91
H 1.98 2.72 -0.76
H 0.62 2.84 0.49
H 0.03 0.66 1.69
H 0.76 -0.83 1.08
H -1.58 0.69 -0.14
H -2.85 -1.37 0.48
H -2.10 -0.65 1.91
H -1.38 -2.08 1.16
H 2.82 0.76 -1.55
H -0.22 -1.70 -1.10

Bond lengths, start to saddle to product (Å; atoms in order): N6–C8 1.47, 1.60, 3.04; O9–H19 0.96, 1.39, 2.59; N6–H19 2.65, 1.19, 1.02